Calculated relative energies of isomers, kcal/mol (gas phase, no zero-point energy; best shapes found; ±0.6 kcal/mol)

| isomer | energy |
|---|---|
| CC1=CC(=O)N(CO)[SiH]1O | 0.0 |
| CC1=CC(=O)N(CO)[SiH2]O1 | 13.5 |
| C/C=C1/OCN([SiH2]O)C1=O | 18.7 |
| C/C=C1/O[SiH2]N(CO)C1=O | 22.5 |
| CC#CC(=O)N(CO)[SiH2]O | 42.8 |
| CC#C[C-](O)/[N+](CO)=[SiH]/O | 97.0 |

| isomer | energy |
|---|---|
| CC(=S)/C(C)=C(/C)O | 0.0 |
| CC(=O)C(C)C(C)=S | 1.1 |
| CC(=O)/C(C)=C(/C)S | 1.7 |
| C=C(S)C(C)C(C)=O | 6.1 |
| CC1=C(C)C(C)(O)S1 | 9.9 |
| C=C1S[C@@](C)(O)[C@H]1C | 10.8 |
| C=C1O[C@@](C)(S)[C@@H]1C | 21.8 |

| isomer | energy |
|---|---|
| CC(C)OC(=S)C1CC=CC1 | 0.0 |
| CC(C)O[C@@H]1S[C@H]2C=C[C@@H]1C2 | 6.4 |
| CC(C)OC(S)=C1CC=CC1 | 13.9 |
| C=CC1CC=C(OC(C)C)S1 | 15.0 |

| isomer | energy |
|---|---|
| CC/C=C\C(Br)CO | 0.0 |
| C=CCCC(Br)CO | 0.4 |
| OCC(Br)CC1CC1 | 5.9 |